Calculated start, saddle point and product (electronic energies, gas phase; from a machine-learned potential, ±0.7 kcal/mol)

CO/C(N)=C(/CO)CC=O → C=C(CC=O)C(=N)OC.O (loss of water)

Start (Å)
C -0.55 1.66 1.78
O 0.18 0.46 1.99
C 0.06 -0.51 1.04
N -0.20 -1.75 1.60
C 0.15 -0.33 -0.29
C -0.18 -1.49 -1.17
O 0.87 -2.48 -1.07
C 0.69 0.91 -0.92
C -0.31 1.79 -1.63
O -1.50 1.60 -1.66
H 0.11 2.46 1.44
H -0.98 1.94 2.74
H -1.34 1.51 1.05
H -0.13 -1.74 2.61
H 0.30 -2.50 1.16
H -1.13 -1.94 -0.86
H -0.27 -1.16 -2.21
H 0.64 -3.21 -1.65
H 1.45 0.65 -1.67
H 1.22 1.54 -0.20
H 0.13 2.66 -2.15

Saddle point (Å), 31.5 kcal/mol above the start
C -0.73 1.67 1.70
O -0.06 0.44 2.00
C -0.01 -0.50 1.05
N 0.18 -1.73 1.44
C -0.05 -0.24 -0.35
C -0.37 -1.36 -1.10
O 1.01 -2.71 -0.67
C 0.64 0.94 -0.96
C -0.23 1.99 -1.59
O -1.44 2.01 -1.57
H -0.00 2.44 1.44
H -1.25 1.96 2.60
H -1.43 1.53 0.88
H 0.16 -1.90 2.44
H 0.62 -2.40 0.54
H -1.13 -2.04 -0.74
H -0.24 -1.32 -2.17
H 0.64 -3.56 -0.92
H 1.32 0.60 -1.75
H 1.30 1.45 -0.25
H 0.33 2.80 -2.10

Product (Å), -1.3 kcal/mol from the start
C -1.02 1.62 1.59
O -0.25 0.48 1.99
C -0.02 -0.51 1.09
N 0.32 -1.67 1.48
C -0.13 -0.19 -0.35
C -0.90 -0.95 -1.13
O 1.64 -3.22 -0.61
C 0.71 0.94 -0.89
C -0.04 2.07 -1.56
O -1.23 2.12 -1.73
H -0.35 2.44 1.31
H -1.60 1.91 2.46
H -1.68 1.39 0.76
H 0.33 -1.71 2.50
H 1.18 -2.79 0.13
H -1.46 -1.77 -0.72
H -0.98 -0.76 -2.19
H 1.37 -4.14 -0.56
H 1.42 0.55 -1.62
H 1.33 1.38 -0.11
H 0.62 2.88 -1.92

Bond lengths, start to saddle to product (Å; atoms in order): N4–H15 1.01, 1.21, 1.95; C6–O7 1.44, 1.97, 3.45; O7–H15 2.31, 1.30, 0.97


C/C=C(CN)\C(F)=C(/N)CO → CC/C(CN)=C(/F)C(=N)CO ([1,5] hydrogen shift)

Start (Å)
C 0.32 -0.40 -2.40
C -0.44 0.66 -1.66
C -0.28 1.01 -0.38
C -0.99 2.18 0.25
N -2.01 2.75 -0.63
C 0.61 0.29 0.54
F 1.42 1.10 1.28
C 0.64 -1.02 0.84
N -0.11 -1.99 0.19
C 1.57 -1.53 1.92
O 1.60 -2.94 1.99
H 0.70 0.02 -3.33
H -0.32 -1.24 -2.67
H 1.15 -0.78 -1.81
H -1.16 1.24 -2.23
H -0.26 2.96 0.46
H -1.38 1.86 1.22
H -2.80 2.13 -0.69
H -2.35 3.62 -0.24
H -0.90 -1.61 -0.31
H -0.37 -2.74 0.81
H 2.57 -1.11 1.78
H 1.22 -1.20 2.90
H 1.98 -3.27 1.17

Saddle point (Å), 30.9 kcal/mol above the start
C 0.16 -0.39 -2.46
C -0.74 0.15 -1.36
C -0.16 0.91 -0.30
C -0.63 2.29 0.10
N -1.74 2.76 -0.71
C 0.76 0.29 0.53
F 1.37 1.03 1.50
C 0.72 -1.09 0.77
N 0.09 -1.89 -0.08
C 1.24 -1.60 2.10
O 1.13 -3.01 2.21
H 0.31 0.37 -3.23
H -0.29 -1.26 -2.94
H 1.12 -0.69 -2.07
H -1.65 0.59 -1.75
H 0.21 2.97 -0.05
H -0.83 2.29 1.18
H -2.59 2.26 -0.47
H -1.92 3.73 -0.50
H -0.72 -1.08 -0.70
H -0.18 -2.75 0.39
H 2.26 -1.26 2.24
H 0.64 -1.18 2.91
H 1.81 -3.41 1.67

Product (Å), -3.6 kcal/mol from the start
C 0.31 -0.14 -2.69
C -0.73 0.03 -1.58
C -0.17 0.75 -0.39
C -0.25 2.25 -0.42
N -1.65 2.65 -0.21
C 0.37 0.13 0.67
F 0.80 0.89 1.72
C 0.53 -1.30 0.95
N 0.56 -2.16 0.00
C 0.62 -1.67 2.42
O 0.73 -3.07 2.60
H 0.75 0.82 -2.97
H -0.15 -0.56 -3.58
H 1.10 -0.81 -2.36
H -1.57 0.62 -1.94
H 0.03 2.59 -1.42
H 0.45 2.69 0.29
H -1.91 2.47 0.76
H -1.75 3.65 -0.35
H -1.10 -0.95 -1.29
H 0.62 -3.09 0.42
H 1.44 -1.14 2.88
H -0.30 -1.35 2.92
H 1.66 -3.31 2.58

Changing bonds at start, saddle and product (Å; atoms numbered as listed): N9–H20 1.01, 1.30, 2.42; C2–H20 2.68, 1.40, 1.09